Calculated reactions, lowest barriers found (gas phase, electronic energies; products apart; ±2 kJ/mol)

**C=C(OC)OCN**
  C=N.COC(C)=O   Ea = 127 kJ/mol, energy change -36 kJ/mol
  C=C(O)OC.C=N   Ea = 189 kJ/mol, energy change 73 kJ/mol
**O[C@@H]1NC=N[C@H]1CBr**
  N/C=N\C(C=O)CBr   Ea = 211 kJ/mol, energy change 31 kJ/mol
  N=CNC(C=O)CBr   Ea = 226 kJ/mol, energy change 29 kJ/mol
  BrCC1C=NC=N1.O   Ea = 231 kJ/mol, energy change 62 kJ/mol  (loss of water)
  Br.C=C1N=CNC1O   Ea = 254 kJ/mol, energy change 76 kJ/mol  (loss of hydrogen bromide)
  O/C=N/C=N\CCBr   Ea = 465 kJ/mol, energy change 51 kJ/mol